Isomers by computed energy, kcal/mol (gas phase, electronic energies; best shapes found; from a machine-learned potential)

COC(=O)C/C(=N\O)c1ccncc1  0.0
COC(=O)C/C(=[NH+]\[O-])c1ccncc1  9.6 ± 1.0
CO/C([O-])=C/C(=N\O)C1=CC=[N+]=CC1  64.9 ± 2.2